FC(F)(F)c1ccc[nH]1 with 9 partners: lowest computed barriers found (electronic energies, gas phase; relative to separate molecules; ±1 kcal/mol)

| partner | products | barrier (kcal/mol) | reaction energy (kcal/mol) |
|---|---|---|---|
| cyclopentadiene | FC(F)(F)[C@@]12C=C[C@@H](N1)[C@@H]1C=CC[C@@H]12 | 26 | -5 |
| furan | FC(F)(F)[C@@]12C=C[C@@H](N1)[C@H]1C=CO[C@H]12 | 34 | 9 |
| phenol | O=C1C=CC=C[C@@H]1[C@@H]1C=C(C(F)(F)F)NC1 | 43 | 19 |
| ozone | FC(F)(F)[C@@]12NC=C[C@@H]1OOO2 | 6 | -37 |
| hydrogen cyanide | FC(F)(F)[C@@]12C=C[C@@H](N=C1)N2 | 36 | 22 |
| pyrrole | FC(F)(F)[C@@]12C=C[C@@H](N1)[C@@H]1C=CN[C@@H]12 | 40 | 15 |
| hydrogen chloride | FC(F)(F)C1(Cl)C=CCN1 | 31 | 7 |
| vinyl alcohol | O=CCC1(C(F)(F)F)CC=CN1 | 37 | -9 |
| methyl vinyl ether | CO[C@@H]1C[C@@H]2C=C[C@@]1(C(F)(F)F)N2 | 34 | -3 |